Calculated reaction energies (gas phase, electronic energies; products apart; ±0.6 kcal/mol)

C=N/C=C1/N(O)[CH2:2][S:1]1 → C=N/C=C(/[N+](O)=[CH2:2])[S-:1] (ring opening): broken S1–C2; ΔE 10.4 kcal/mol

C=N/[CH:1]=C1\SC[N:2]1[OH:3] → C=N[CH:1](C1=[N:2]CS1)[OH:3] ([1,3] shift of a group): broken N2–O3; formed C1–O3; ΔE -40.0 kcal/mol

O[N:3]1/C(=C/N=[CH2:1])S[CH2:2]1 → O/[N:3]=C1\C=N[CH2:1][CH2:2]S1 ([1,5] shift of a group): broken C2–N3; formed C1–C2; ΔE -30.7 kcal/mol

C#CC(Br)[O:1][C:2](C)(N)[NH2:3] → C#CC(Br)[OH:1].C[C:2](N)=[NH:3] (fragmentation): broken O1–C2, N3–H4; formed O1–H4; ΔE 9.9 kcal/mol

C#C[CH:1]([Br:2])[O:3][C:4](C)([NH2:5])[NH2:6] → C#C[CH:1]=[O:3].C[C:4](=[NH:5])[NH2:6].[BrH:2] (fragmentation): broken C1–Br2, O3–C4, N5–H7, N6–H8; formed Br2–H8, N6–H7; ΔE 21.2 kcal/mol

NC(N)(O[CH:3]([C:2]#[CH:1])[Br:4])[CH3:5] → NC1(N)O[CH:3]=[C:2]([Br:4])[CH2:1][CH2:5]1 (rearrangement): broken C3–Br4, C5–H6; formed C1–C5, C1–H6, C2–Br4; ΔE -36.9 kcal/mol